Loss of ethanol: 4 computed examples (gas phase, no zero-point energy; products apart; closed-shell steps only)

reaction energy, barrier in kcal/mol
CCO[C@H](C)O[C@H](C)N | C=COC(C)N.CCO | +21.7 ± 0.6 | 62.0 ± 0.6
CSC(C)(S)CCO | CCO.CSC(C)=S | +8.9 ± 0.6 | 82.0 ± 2.1
CCOC(N=N)NC | C/N=C\N=N.CCO | +17.4 ± 0.6 | 60.2 ± 0.6
CCO[C@](N)(O)[C@](C)(O)F | CC(O)(F)C(=N)O.CCO | +15.8 ± 0.7 | 54.9 ± 0.7